Isomers, calculated energies in kcal/mol (gas phase, electronic energies; best shapes found)

| isomer | energy |
|---|---|
| C=N/C(OC)=C(/C)C(=O)F | 0.0 |
| COC1C(C)=C(F)N1C=O | 19.7 ± 0.7 |
| COC1=C(C)C2(F)OCN12 | 40.4 ± 0.7 |

---

| isomer | energy |
|---|---|
| CC/C(=C\CC=O)OC | 0.0 |
| C=C(O)/C=C(/CC)OC | 2.0 ± 0.4 |
| CC[C@@]1(OC)[C@H]2C[C@]21O | 39.2 ± 0.4 |

---

| isomer | energy |
|---|---|
| OCc1cccs1 | 0.0 |
| O/C=C1/C=CCS1 | 11.4 ± 0.5 |
| C=C1SC=CC1O | 17.8 ± 0.5 |
| C1=CC2(CO2)SC1 | 30.1 ± 0.5 |
| C1=CSC2(C1)CO2 | 30.4 ± 0.5 |
| OCC=C=CC=S | 46.5 ± 0.5 |
| [O-]CC1=[S+]C=CC1 | 71.7 ± 0.5 |

---

| isomer | energy |
|---|---|
| C[C@@]1(O)SC[C@H](F)P1N | 0.0 |
| NP1[C@@H](O)CSC[C@@H]1F | 6.2 ± 0.6 |
| CC(=O)P(N)C(F)CS | 9.3 ± 0.6 |
| C=C(O)P(F)C(N)CS | 9.7 ± 0.6 |
| C=C(O)P(N)C(F)CS | 20.5 ± 0.6 |
| C[C@@]1(O)NP1[C@H](F)CS | 29.5 ± 0.6 |

---

| isomer | energy |
|---|---|
| C=C=CSC(=O)CC(=O)O | 0.0 |
| C#CCOC(=S)CC(=O)O | 14.5 ± 0.7 |
| C#CCO/C(S)=C/C(=O)O | 23.7 ± 0.7 |
| OC1(O)C=C=COC(=S)C1 | 38.9 ± 0.7 |

---

| isomer | energy |
|---|---|
| CC(=O)CCOC(=S)C[SiH3] | 0.0 |
| C/C(O)=C/COC(=S)C[SiH3] | 9.5 ± 0.7 |
| CC(=O)CCO/C(S)=C/[SiH3] | 15.1 ± 0.7 |
| CC1CCO/C(=C/[SiH3])SO1 | 26.9 ± 0.7 |
| C=C1CCOC(C[SiH3])SO1 | 30.6 ± 0.7 |

---

| isomer | energy |
|---|---|
| CC1CC=C(OCO)S1 | 0.0 |
| OCOC1=CCCCS1 | 1.3 ± 0.6 |
| C=CCCC(=S)OCO | 3.5 ± 0.6 |

---

| isomer | energy |
|---|---|
| C/C=N/C=C(C)C | 0.0 |
| C=C(C)/C=N/CC | 2.5 ± 0.5 |
| CC(C)=CN1CC1 | 23.9 ± 0.5 |

---

| isomer | energy |
|---|---|
| C=C(CCl)CBNCO | 0.0 |
| OCNBCC1(Cl)CC1 | 5.5 ± 0.6 |
| C=[NH+][BH-](O)CC1(Cl)CC1 | 8.1 ± 0.6 |

---

| isomer | energy |
|---|---|
| CCC(=S)OCc1ccc(N)cc1 | 0.0 |
| C=C1C=CC(N)=CC1SC(=O)CC | 16.1 ± 0.9 |
| CCC(=S)OCC1=CCC(=N)C=C1 | 27.2 ± 0.9 |